Easiest reactions found, calculated (gas phase, no zero-point energy; relative to the pair in contact; products in contact; ±0.6 kcal/mol)

reactant: CC#[O+].O=C=CC(=O)O
product: CC(=O)O.O=C=CC#[O+]
barrier: 5.9 kcal/mol
reaction energy: -14.7 kcal/mol

reactant: CC#[O+].O=C=CC(=O)O
product: CC(=[OH+])OC#CC(=O)O
barrier: 48.1 kcal/mol
reaction energy: 31.1 kcal/mol

reactant: CN(C)/C=C/C=O.[Cl-]
product: C/N=C\C=C/[O-].CCl
barrier: 41.9 kcal/mol
reaction energy: 31.1 kcal/mol

reactant: CN(C)/C=C/C=O.[Cl-]
product: C/N=C/C=C/[O-].CCl
barrier: 42.4 kcal/mol
reaction energy: 30.3 kcal/mol

reactant: CN(C)/C=C/C=O.[Cl-]
product: C/N=C/C=C\[O-].CCl
barrier: 43.6 kcal/mol
reaction energy: 32.0 kcal/mol

reactant: CN(C)/C=C\Cl.[CH2-]C#N
product: C#CN(C)C.CC#N.[Cl-]
barrier: 14.0 kcal/mol
reaction energy: -16.1 kcal/mol

reactant: CN(C)/C=C\Cl.[CH2-]C#N
product: CN(C)C([CH-]Cl)CC#N
barrier: 15.2 kcal/mol
reaction energy: -1.4 kcal/mol

reactant: CN(C)/C=C\Cl.[CH2-]C#N
product: CC#N.[CH2-]N(C)/C=C\Cl
barrier: 26.8 kcal/mol
reaction energy: 23.6 kcal/mol

reactant: CN(C)/C=C\Cl.[CH2-]C#N
product: CN(C)/C=C/CC#N.[Cl-]
barrier: 29.0 kcal/mol
reaction energy: -56.2 kcal/mol

reactant: CN(C)/C=C\Cl.[CH2-]C#N
product: CCC#N.C[N-]/C=C\Cl
barrier: 64.8 kcal/mol
reaction energy: -15.1 kcal/mol